Calculated relative energies of isomers, eV (electronic energies, gas phase; best shapes found; ±0.02 eV)

C/C(C=O)=C/C=N < CC1(C=O)C=CN1 < C[C@@]12CO[C@@H]1C=N2 < C[C@@]12N=C[C@@H]1[C@@H]2O
0.00, 0.84, 1.56, 1.76